Ring closure (ring of 6), calculated barrier and reaction energy (gas phase, electronic energies)

barrier, reaction energy in kJ/mol
OC/C(C#CCl)=N/C#CF>>OCC1=C=C(Cl)C(F)=C=N1  70 ± 3  -80 ± 9
C=C=C=NC1=CCC=C1>>C1#CN=C2C=CCC2C1  208 ± 3  76 ± 3
CC#C/C=C(/C=S)B(C)C>>C[B-](C)=C1C=C=C(C)[S+]=C1  204 ± 3  1 ± 3
C=C(C)/C(C)=C(\C#CC)ON>>CC1=C=C(ON)C(C)=C(C)C1  137 ± 3  0 ± 3
C/[O+]=C(/C=C/O)OC(C)=O>>COC1=CC(O)[O+]=C(C)O1  68 ± 2  38 ± 2